Easiest reactions found, calculated (electronic energies, gas phase; reactants and products apart; closed-shell steps only; from a machine-learned potential)

**COC(=O)/C=C\F.c1ccoc1**
→ COC1=C[C@H](F)[C@H]2OC=C[C@H]2O1: ΔE = 5 ± 4 kJ/mol; activation energy 115 ± 4 kJ/mol  ([4+2] cycloaddition)
→ COC1=C[C@H](F)[C@H]2C=CO[C@H]2O1: ΔE = -5 ± 4 kJ/mol; activation energy 156 ± 4 kJ/mol  ([4+2] cycloaddition)
→ CO/C(O)=C/C(F)c1ccco1: ΔE = -18 ± 4 kJ/mol; activation energy 161 ± 4 kJ/mol  (addition)
→ CO/C(O)=C/C(F)c1ccoc1: ΔE = -17 ± 4 kJ/mol; activation energy 178 ± 4 kJ/mol  (addition)
→ COC(=O)CC(F)c1ccco1: ΔE = -124 ± 4 kJ/mol; activation energy 242 ± 9 kJ/mol  (addition)
→ O=C(/C=C\F)OCC1C=CCO1: ΔE = -19 ± 4 kJ/mol; activation energy 273 ± 4 kJ/mol  (addition)
**C=CC(=O)OC.c1ccoc1**
→ CO/C(O)=C/Cc1ccoc1: ΔE = 1 ± 2 kJ/mol; activation energy 199 ± 2 kJ/mol  (addition)
→ CO/C(O)=C\Cc1ccco1: ΔE = 5 ± 2 kJ/mol; activation energy 325 ± 2 kJ/mol  (addition)
→ C=C(C(=O)OC)C1CC=CO1: ΔE = -34 ± 2 kJ/mol; activation energy 396 ± 2 kJ/mol  (addition)
**C=C(C)/C=C/C(=O)OC.c1ccoc1**
→ C=C(C)[C@H]1[C@H](C(=O)OC)[C@@H]2C=C[C@H]1O2: ΔE = -28 ± 2 kJ/mol; activation energy 91 ± 2 kJ/mol  ([4+2] cycloaddition)
→ COC(=O)[C@H]1C=C(C)C[C@@H]2OC=C[C@@H]21: ΔE = -101 ± 2 kJ/mol; activation energy 112 ± 2 kJ/mol  ([4+2] cycloaddition)
**C#CC/C=C/C(=O)OC.c1ccoc1**
→ C#CC[C@H]1[C@H](C(=O)OC)[C@@H]2C=C[C@H]1O2: ΔE = -51 ± 2 kJ/mol; activation energy 91 ± 2 kJ/mol  ([4+2] cycloaddition)
→ COC(=O)/C=C/CC1=C[C@H]2C=C[C@@H]1O2: ΔE = -53 ± 2 kJ/mol; activation energy 122 ± 2 kJ/mol  ([4+2] cycloaddition)
**COC(=O)/C=C/C(C)=O.c1ccoc1**
→ COC1=C[C@H](C(C)=O)[C@@H]2OC=C[C@@H]2O1: ΔE = 37 ± 2 kJ/mol; activation energy 120 ± 2 kJ/mol  ([4+2] cycloaddition)
→ COC(=O)C=C=C(C)OC1CC=CO1: ΔE = 88 ± 2 kJ/mol; activation energy 247 ± 2 kJ/mol  (addition)
**COC(=O)/C=C/B(O)O.NN**
→ COC(=O)CC(NN)B(O)O: ΔE = -86 ± 3 kJ/mol; activation energy 153 ± 3 kJ/mol  (addition)
→ COC(=O)C(CB(O)O)NN: ΔE = -86 ± 3 kJ/mol; activation energy 166 ± 3 kJ/mol  (addition)
**C=C/C=C/C(=O)OC.NN**
→ C=CC(CC(=O)OC)NN: ΔE = -66 ± 3 kJ/mol; activation energy 152 ± 3 kJ/mol  (addition)
→ COC(=O)/C=C/C(C)NN: ΔE = -75 ± 3 kJ/mol; activation energy 228 ± 3 kJ/mol  (addition)
**COC(=O)/C=C/SC.NN**
→ COC(=O)CC(NN)SC: ΔE = -84 ± 3 kJ/mol; activation energy 163 ± 3 kJ/mol  (addition)
→ COC(=O)C(CSC)NN: ΔE = -68 ± 3 kJ/mol; activation energy 212 ± 3 kJ/mol  (addition)
→ CO/C(O)=C\C(NN)SC: ΔE = 34 ± 3 kJ/mol; activation energy 223 ± 3 kJ/mol  (addition)
**COC(=O)/C=C\C=O.NN**
→ COC(=O)/C=C\C(O)NN: ΔE = -69 ± 3 kJ/mol; activation energy 89 ± 3 kJ/mol  (addition)
→ COC(O)(/C=C\C=O)NN: ΔE = -5 ± 3 kJ/mol; activation energy 165 ± 3 kJ/mol  (addition)
→ CO.NNC(=O)/C=C\C=O: ΔE = -10 ± 3 kJ/mol; activation energy 166 ± 3 kJ/mol
→ C=CC(=O)OC.NNC=O: ΔE = -69 ± 3 kJ/mol; activation energy 212 ± 3 kJ/mol
**COC(=O)/C=C\N.NN**
→ COC(O)(/C=C\N)NN: ΔE = 30 ± 3 kJ/mol; activation energy 200 ± 3 kJ/mol  (addition)
**COC(=O)/C=C/CC(C)=O.[N-]=[N+]=N**
→ COC(=O)CC(CC(C)=O)N=[N+]=[N-]: ΔE = -75 ± 4 kJ/mol; activation energy 114 ± 4 kJ/mol  (addition)
**COC/C=C/C(=O)OC.[N-]=[N+]=N**
→ COC[C@H]1N=NN[C@@H]1C(=O)OC: ΔE = -98 ± 4 kJ/mol; activation energy 94 ± 4 kJ/mol  ([3+2] cycloaddition)